Partners for C=C(C)CO: lowest computed barriers found (gas phase, no zero-point energy; reactants and products apart; closed-shell steps only)

- hydroxyborane → CC(CO)CBO (barrier 12.7 ± 0.5 kcal/mol, reaction energy -30.9 ± 0.5 kcal/mol)
- hydrogen bromide → CC(C)(Br)CO (barrier 19.4 ± 0.5 kcal/mol, reaction energy -25.1 ± 0.4 kcal/mol)
- cyclopentadiene → C[C@@]1(CO)C[C@@H]2C=C[C@H]1C2 (barrier 19.8 ± 0.4 kcal/mol, reaction energy -26.2 ± 0.4 kcal/mol)
- furan → C[C@@]1(CO)C[C@@H]2C=C[C@H]1O2 (barrier 26.1 ± 0.4 kcal/mol, reaction energy -12.1 ± 0.4 kcal/mol)
- formonitrile oxide → C=C(C)CO/C=N\O (barrier 26.7 ± 0.6 kcal/mol, reaction energy -27.1 ± 0.6 kcal/mol)
- vinyl alcohol → CC(C)(CO)CC=O (barrier 28.2 ± 0.3 kcal/mol, reaction energy -32.6 ± 0.3 kcal/mol)
- formic acid → CC(C)(CO)OC=O (barrier 31.0 ± 0.3 kcal/mol, reaction energy -18.2 ± 0.3 kcal/mol)
- phenol → CC(C)(CO)C1C=CC=CC1=O (barrier 33.3 ± 0.5 kcal/mol, reaction energy -5.4 ± 0.5 kcal/mol)
- hydrogen cyanide → C/C(=C/O)CC=N (barrier 34.2 ± 0.5 kcal/mol, reaction energy -14.6 ± 0.5 kcal/mol)
- acetic acid → CC(=O)OC(C)(C)CO (barrier 34.9 ± 0.4 kcal/mol, reaction energy -19.1 ± 0.4 kcal/mol)
- aniline → CC(C)(CO)Nc1ccccc1 (barrier 58.8 ± 0.8 kcal/mol, reaction energy -19.5 ± 0.8 kcal/mol)
- trimethylphosphine → C.C=C(C)COP(C)C (barrier 77.8 ± 0.6 kcal/mol, reaction energy -10.9 ± 0.6 kcal/mol)